Calculated reactions, lowest barriers found (gas phase, electronic energies; reactants and products apart; closed-shell steps only; from a machine-learned potential)

Reactant: [SiH3]C1C=N1
Product: [SiH3]N1C=C1
Barrier: 35.4 ± 0.3 kcal/mol
Reaction energy: 26.3 ± 0.3 kcal/mol

Reactant: [SiH3]C1C=N1
Product: [C-]#[N+]C[SiH3]
Barrier: 40.8 ± 0.3 kcal/mol
Reaction energy: -22.4 ± 0.3 kcal/mol

Reactant: [SiH3]C1C=N1
Product: [SiH2-]C1C=[NH+]1
Barrier: 52.5 ± 0.3 kcal/mol
Reaction energy: 42.9 ± 0.3 kcal/mol

Reactant: [SiH3]C1C=N1
Product: C1C2[SiH2]N12
Barrier: 55.5 ± 0.3 kcal/mol
Reaction energy: -7.0 ± 0.3 kcal/mol

---

Reactant: CC(=O)C/C(C)=C\CF
Product: C=C1C[C@@](C)(O)[C@@H]1CF
Barrier: 62.7 ± 0.6 kcal/mol
Reaction energy: 16.3 ± 0.6 kcal/mol

Reactant: CC(=O)C/C(C)=C\CF
Product: CC(=C/CF)/C=C(\C)O
Barrier: 63.6 ± 0.6 kcal/mol
Reaction energy: 8.5 ± 0.6 kcal/mol

Reactant: CC(=O)C/C(C)=C\CF
Product: C=C(C)/C=C/F.CC=O
Barrier: 65.8 ± 0.6 kcal/mol
Reaction energy: 25.7 ± 0.6 kcal/mol

Reactant: CC(=O)C/C(C)=C\CF
Product: C=C(C)CCF.C=C=O
Barrier: 67.9 ± 2.1 kcal/mol
Reaction energy: 28.1 ± 0.6 kcal/mol

Reactant: CC(=O)C/C(C)=C\CF
Product: C=C(O)C/C(C)=C\CF
Barrier: 69.2 ± 0.6 kcal/mol
Reaction energy: 11.2 ± 0.6 kcal/mol

---

Reactant: CS(=O)C1C=N1
Product: C[S+](O)C1[C-]=N1
Barrier: 40.7 ± 0.4 kcal/mol
Reaction energy: 32.4 ± 0.4 kcal/mol

Reactant: CS(=O)C1C=N1
Product: C[S+](O)[C-]1C=N1
Barrier: 46.7 ± 0.4 kcal/mol
Reaction energy: 39.7 ± 0.4 kcal/mol

Reactant: CS(=O)C1C=N1
Product: [CH2-][S+](O)C1C=N1
Barrier: 52.3 ± 0.4 kcal/mol
Reaction energy: 28.9 ± 0.4 kcal/mol

---

Reactant: N=CC[C@@H]1O[C@H](N)C1=O
Product: N=CCC(O)C(=O)C=N
Barrier: 40.2 ± 0.6 kcal/mol
Reaction energy: -5.7 ± 0.6 kcal/mol

Reactant: N=CC[C@@H]1O[C@H](N)C1=O
Product: N=CCC(C=O)OC=N
Barrier: 64.0 ± 0.6 kcal/mol
Reaction energy: -3.6 ± 0.6 kcal/mol

---

Reactant: CS(=O)(=O)C1C=N1
Product: [C-]#[N+]CS(C)(=O)=O
Barrier: 44.8 ± 0.5 kcal/mol
Reaction energy: -16.2 ± 0.5 kcal/mol

Reactant: CS(=O)(=O)C1C=N1
Product: C=S(=O)(O)C1C=N1
Barrier: 63.9 ± 0.5 kcal/mol
Reaction energy: 48.1 ± 0.5 kcal/mol

Reactant: CS(=O)(=O)C1C=N1
Product: C=S1(=O)OC2NC21
Barrier: 64.5 ± 0.5 kcal/mol
Reaction energy: 44.5 ± 0.5 kcal/mol

Reactant: CS(=O)(=O)C1C=N1
Product: CS(=O)(O)=C1C=N1
Barrier: 65.4 ± 0.5 kcal/mol
Reaction energy: 59.0 ± 0.5 kcal/mol

---

Reactant: CC(Br)OC=S.CCPO
Product: CCPO[C@@H](S)O[C@@H](C)Br
Barrier: 32.8 ± 0.7 kcal/mol
Reaction energy: -5.6 ± 0.7 kcal/mol

Reactant: CC(Br)OC=S.CCPO
Product: C=S.CCP(O)OC(C)Br
Barrier: 44.2 ± 0.7 kcal/mol
Reaction energy: -15.6 ± 0.7 kcal/mol